Calculated reaction energies (gas phase, no zero-point energy; ±0.4 kcal/mol)

Reactions of C=CC/C=C(\CC)CO

| product | reaction energy (kcal/mol) |
|---|---|
| C/C=C(\CO)[C@@H]1C[C@@H]1C | 4.9 |
| CC/C(=C\O)[C@@H]1C[C@H]1C | 0.5 |